Easiest calculated reactions found for C=C=Cc1ccc(OC)cc1, by partner (gas phase, no zero-point energy; relative to separate molecules; ±4 kJ/mol)

- phosphaethene → C=C=CC1=C[C@@H]2CP[C@H]1C=C2OC (barrier 68 kJ/mol, reaction energy -49 kJ/mol)
- 1,3-butadiene → C=C[C@@H]1CC(=C)C=C2C=CC(OC)=C[C@H]21 (barrier 84 kJ/mol, reaction energy -128 kJ/mol)
- hydrogen cyanide → C=C1C=NC2C=C(OC)C=CC2=C1 (barrier 109 kJ/mol, reaction energy -67 kJ/mol)
- silane → C=C/C=C1/C=CC(OC)=CC1[SiH3] (barrier 141 kJ/mol, reaction energy -68 kJ/mol)
- phosphine → C=C(P)Cc1ccc(OC)cc1 (barrier 171 kJ/mol, reaction energy -142 kJ/mol)